Calculated relative energies of isomers, kJ/mol (gas phase, electronic energies; best shapes found; ±2 kJ/mol)

isomer,energy
C=C(C#CC)NC=O,0
C=C(C#CC)OC=N,85
C=C=C=C(C)OC=N,125